Substituent effects on [R]COC(C)=S ([1,3] shift of a group), calculated (gas phase, no zero-point energy; lowest routes found; ±0.5 kcal/mol)

R = mercapto: CC(=S)OCS → CC(=O)SCS

barrier relative to R = H, reaction energy (kcal/mol)
- carboxymethyl  0.8  -13.1
- methyl  -1.0  -11.9
- cyanomethyl  0.2  -13.2
- isopropyl  -1.5  -12.2
- methoxycarbonyl  0.3  -13.1
- amino  -18.8  -8.2
- silyl  -6.6  -16.9
- cyano  -3.5  -14.7
- acetyl  -2.3  -13.5
- methoxy  -10.9  -8.9
- H  0.0  -13.7
- trifluoromethoxy  0.4  -9.3
- fluoro  2.0  -8.4
- methylsulfinyl  -11.9  -16.9
- aminomethyl  -1.9  -12.4
- 2-furyl  -7.9  -13.8
- mercapto  -5.7  -11.8
- chloromethyl  -0.9  -13.6
- trifluoromethyl  1.4  -14.1
- difluoromethyl  -0.3  -14.5
- ethynyl  -4.9  -13.4
- fluoromethyl  -0.9  -13.2
- 2-thienyl  -9.3  -13.3
- carbamoyl  -1.0  -15.2
- chloro  0.6  -11.6
- propargyl  0.4  -12.9
- hydroxy  -5.3  -7.2
- dihydroxyboryl  -2.1  -15.5
- methoxymethyl  -0.7  -13.2
- methylthio  -12.6  -12.4
- trimethylsilyl  -3.5  -17.3
- bromo  1.1  -12.4
(R = H: 50.4 kcal/mol)